Easiest reactions found, calculated (gas phase, electronic energies; products apart; machine-learned potential)

CC(=O)NCC(=O)NC(C)=O
1. CC(=O)N/C=C(/O)NC(C)=O; activation energy 203 ± 3 kJ/mol, energy change 52 ± 3 kJ/mol
2. CC(=O)N1CC(=O)NC1(C)O; activation energy 246 ± 3 kJ/mol, energy change 7 ± 3 kJ/mol
3. C.CC(=O)NCC(=O)N=C=O; activation energy 365 ± 3 kJ/mol, energy change 77 ± 3 kJ/mol
4. C.CC(=O)NC(=O)CN=C=O; activation energy 382 ± 3 kJ/mol, energy change 92 ± 3 kJ/mol

* * *

CC1=C(N)C(=N)C=CC1
1. CC1=C([NH-])C(=[NH2+])C=CC1; activation energy 125 ± 3 kJ/mol, energy change 112 ± 3 kJ/mol
2. CC1=CCC=C([NH-])C1=[NH2+]; activation energy 215 ± 3 kJ/mol, energy change 116 ± 9 kJ/mol
3. CC1C=CC=C([NH-])C1=[NH2+]; activation energy 227 ± 3 kJ/mol, energy change 127 ± 9 kJ/mol
4. C=C1CCC=C([NH-])C1=[NH2+]; activation energy 356 ± 3 kJ/mol, energy change 158 ± 9 kJ/mol